[1,3] hydrogen shift, calculated barrier and reaction energy (gas phase, no zero-point energy; closed-shell steps only)

(barrier, reaction energy; kcal/mol)
- CSC(=O)NON(N)Cl → CS/C(O)=N\ON(N)Cl: 47.0 ± 0.6, +10.5 ± 0.6
- COC(=O)CC(=O)C(O)CN → COC(=O)/C=C(/O)C(O)CN: 60.5 ± 0.8, +7.2 ± 0.8
- CC(=O)CC(=O)C(O)C1CC1 → C/C(O)=C/C(=O)C(O)C1CC1: 60.9 ± 0.5, -4.0 ± 0.5
- CC1=NC(C)CSN1N → C=C1NC(C)CSN1N: 62.2 ± 0.6, +11.5 ± 0.6
- CC(=O)C(O)B(O)O → C/C(O)=C(\O)B(O)O: 66.8 ± 0.6, +7.8 ± 0.6
- CC#CCC(=O)C(O)C#N → CC#CC/C(O)=C(\O)C#N: 68.4 ± 0.7, +5.8 ± 0.7
- O=C(CO)Cc1ccncc1 → OC/C(O)=C/c1ccncc1: 68.9 ± 0.8, +7.4 ± 0.8
- NCN(C=O)C(N)[SiH2]CCl → NC[NH+](C=O)C(N)[SiH-]CCl: 69.7 ± 0.7, +63.2 ± 0.8
- C=C(C)C(O)C(=O)CCCO → C=C(C)/C(O)=C(\O)CCCO: 72.5 ± 0.4, +8.5 ± 0.5
- CC(=O)C(O)O → C=C(O)C(O)O: 72.5 ± 0.2, +11.4 ± 0.2
- O=C(CO)COC(F)(F)F → O/C=C(/O)COC(F)(F)F: 73.1 ± 0.7, +10.8 ± 0.7
- CC(C)(C)CC(=O)CO → CC(C)(C)/C=C(\O)CO: 74.5 ± 0.4, +12.6 ± 0.4
- C/N=C1\C[C@]2(Cl)C[C@H]1C2 → CNC1=C2CC(Cl)(C2)C1: 77.4 ± 0.6, +58.4 ± 0.6
- CC(=O)OC(O)C(=O)CCC(=O)O → CC(=O)OC(O)/C(O)=C/CC(=O)O: 79.0 ± 0.5, +8.7 ± 0.5
- CC#CCC(=O)C(N)O → CC#CC/C(O)=C(/N)O: 79.6 ± 0.6, +9.5 ± 0.6